[R]CS with ozone (hydrogen transfer between molecules): computed barriers against R (gas phase, no zero-point energy; relative to separate molecules; products in contact; lowest routes found; ±2 kcal/mol)

R = methoxycarbonyl: COC(=O)CS.O=[O+][O-] → COC(=O)C[S-].O=[O+]O

| R | barrier (kcal/mol) | reaction energy (kcal/mol) |
|---|---|---|
| carboxymethyl | 19.7 | 2.4 |
| phenyl | 17.4 | -0.3 |
| methoxycarbonyl | 19.1 | -0.8 |
| acetoxy | 20.8 | 3.2 |
| bromo | 19.2 | 2.5 |